Easiest reactions found, calculated (gas phase, no zero-point energy; products apart; closed-shell steps only; from a machine-learned potential)

# C=COC(C)O/C(C)=C/C

| product | barrier (kJ/mol) | reaction energy (kJ/mol) |
|---|---|---|
| C=COC=C.CCC(C)=O | 196 ± 2 | +42 ± 2 |
| C=CO/C(C)=C/C.CC=O | 203 ± 2 | +51 ± 2 |
| C=CO[C@@H](C)[C@H](C)C(C)=O | 278 ± 9 | -69 ± 2 |
| C[C@@H]1OC=C[C@H](C)[C@@H](C)O1 | 433 ± 2 | -69 ± 2 |

# CC(C)(O)[C@@H]1C[C@@H]1O

| product | barrier (kJ/mol) | reaction energy (kJ/mol) |
|---|---|---|
| CC(C=O)C(C)(C)O | 224 ± 1 | -75 ± 1 |
| CC(C)=O.OC1CC1 | 371 ± 1 | +56 ± 1 |

# B[C@@H]1CC[C@H](OC)[C@H]1C

| product | barrier (kJ/mol) | reaction energy (kJ/mol) |
|---|---|---|
| CO[C@H]1CCBC[C@@H]1C | 264 ± 3 | -62 ± 3 |
| BC1CCC=C1C.CO | 293 ± 3 | +60 ± 3 |
| B[C@@H]1CC=C[C@H]1C.CO | 302 ± 3 | +68 ± 3 |